Computed reactions and barriers (gas phase, electronic energies; relative to separate molecules; from a machine-learned potential, ±0.7 kcal/mol)

C[CH:3]1C=[N:4]1.N=C[C:1]#[C:2]CS → C[C:3]1=C[N:4]1/[C:2](CS)=[CH:1]/C=N (addition): broken C3–H5; formed C1–H5, C2–N4; barrier 34.1 kcal/mol, reaction energy -12.2 kcal/mol

C[CH:3]1C=[N:4]1.SCC#C[CH:2]=[NH:1] → C[C:3]1=C[N:4]1[CH:2](C#CCS)[NH2:1] (addition): broken C3–H5; formed N1–H5, C2–N4; barrier 40.0 kcal/mol, reaction energy 9.9 kcal/mol